Isomers, calculated energies in kcal/mol (electronic energies, gas phase; best shapes found; machine-learned potential, ±0.6 kcal/mol)

| isomer | energy |
|---|---|
| C[C@H]1CCC(=N)[C@@H]1C | 0.0 |
| C[C@H]1C(=N)CC[C@H]1C | 1.3 |
| CC1=C(N)CCC1C | 1.5 |
| C=C(N)C(C)=C(C)C | 18.9 |